Computed reactions, easiest found (electronic energies, gas phase; reactants and products apart; closed-shell steps only)

reaction, barrier, reaction energy (kJ/mol)
C/C(BO)=C\N>>B=O.C/C=C\N  242 ± 2  92 ± 2
C/C(BO)=C\N>>C=C(BO)C=N.[H][H]  286 ± 2  169 ± 2
C/C(BO)=C\N>>CC(BO)C=N  365 ± 2  20 ± 2
S=C[C@]12C[C@H]1C2.SCC1=NS1>>N#CCS.S=S=C[C@]12C[C@H]1C2  66 ± 9  -128 ± 3
S=C[C@]12C[C@H]1C2.SCC1=NS1>>S[C@@H](SCC1=NS1)[C@]12C[C@H]1C2  103 ± 3  -72 ± 3
C#CN(C)SC.F/C=C/C1CC1>>C=C(C(F)C=C1CC1)N(C)SC  171 ± 4  -143 ± 4
O=C1C[C@@H]2C=N[C@@]1(S)S2>>O=C1C[C@@H]2C=[NH+][C@@]1([S-])S2  162 ± 3  112 ± 3
O=C1C[C@@H]2C=N[C@@]1(S)S2>>C=C=O.Sc1nccs1  211 ± 3  44 ± 3
O=C1C[C@@H]2C=N[C@@]1(S)S2>>O[C]CC1C=NC(=S)S1  271 ± 3  201 ± 3
O=C1C[C@@H]2C=N[C@@]1(S)S2>>OC1=C[C@@H]2C=N[C@@]1(S)S2  348 ± 3  102 ± 3
C=CC1(C=O)NCO1>>C=CC(=O)C=O.C=N  152 ± 2  1 ± 2
F[C@]1(Cl)[C@@H]2N[C@@H]21.O=C1BNC1=O>>NBC(=O)C(=O)N1[C@H]2[C@@H]1[C@]2(F)Cl  126 ± 4  -97 ± 4
F[C@]1(Cl)[C@@H]2N[C@@H]21.O=C1BNC1=O>>O=C1BN[C@@]1(O)N1[C@H]2[C@@H]1[C@]2(F)Cl  156 ± 4  -1 ± 4
CC(N)(C=N)NO>>C/C(C=N)=N\O.N  222 ± 2  6 ± 2
CC(N)(C=N)NO>>C[C@@]1(NO)N[C@@H]1N  234 ± 2  61 ± 2
CC(N)(C=N)NO>>CC(=N)C=N.NO  283 ± 2  69 ± 2
CC(N)(C=N)NO>>CNC(N)(O)C=N  295 ± 2  -128 ± 2
CC(N)(C=N)NO>>CC(=N)C(N)NO  295 ± 2  -6 ± 2
Cc1c(N)ooc1=O.N=C=C1C=NC1>>CC1=C(N)OO[C@@]1(O)[C@]1(C#N)C=NC1  72 ± 4  -77 ± 4